Computed reactions, easiest found (electronic energies, gas phase; relative to separate molecules; products apart, ions in contact; closed-shell steps only)

# C[C@@H]1C[C@H](C)[C@@]1(C)F
1. CC1=C(C)C(C)C1.F; ΔE 18.1 ± 0.6 kcal/mol, barrier 62.1 ± 0.6 kcal/mol
2. C=C1[C@H](C)C[C@@H]1C.F; ΔE 20.4 ± 0.6 kcal/mol, barrier 62.2 ± 0.6 kcal/mol
3. C=CC(C)(F)C(C)C; ΔE 1.2 ± 0.6 kcal/mol, barrier 71.2 ± 2.1 kcal/mol
4. C/C=C(\C)F.C=CC; ΔE 25.6 ± 0.6 kcal/mol, barrier 72.9 ± 2.1 kcal/mol

# FC1CCOO1.S=C=NC1=CC1
1. O=C(F)CC[O-].[S+]#CN=C1CC1; ΔE -19.9 ± 2.2 kcal/mol, barrier 33.8 ± 2.2 kcal/mol

# C/N=C(\F)N=N.CNC(C)P
1. C/N=C(\F)[N-][NH2+]PC(C)NC; ΔE -17.0 ± 0.8 kcal/mol, barrier 22.1 ± 0.8 kcal/mol
2. CN/C(F)=N\NPC(C)NC; ΔE -37.1 ± 0.8 kcal/mol, barrier 27.9 ± 0.8 kcal/mol
3. CN/C(F)=N\NCNC(C)P; ΔE -24.8 ± 0.8 kcal/mol, barrier 49.2 ± 0.8 kcal/mol